Isomers by computed energy, kcal/mol (electronic energies, gas phase; best shapes found; machine-learned potential, ±0.4 kcal/mol)

isomer,energy
CNNC(C)=O,0.0
CN/N=C(/C)O,6.9
C=C(O)NNC,23.8
C=C([O-])[NH2+]NC,41.9